Computed activation energies (electronic energies, gas phase; relative to separate molecules; closed-shell steps only; from a machine-learned potential)

C/C([Si](C)(C)C)=[CH:1]\[C:2](F)(F)[F:3]>>CC([Si](C)(C)C)=[C:1]=[C:2](F)F.[FH:3]
broken C1–H4, C2–F3; formed F3–H4
activation energy 83.8 ± 0.8 kcal/mol

C[Si](C)(C)/C(=C/[C:2](F)(F)[F:3])[CH3:1]>>C[Si](C)(C)C(C=[C:2](F)F)=[CH2:1].[FH:3]
broken C1–H4, C2–F3; formed F3–H4
activation energy 86.6 ± 0.8 kcal/mol

C/C(=C\C(F)(F)F)[Si:1](C)([CH3:2])[CH3:3]>>C/C(=C\C(F)(F)F)[Si:1](C)=[CH2:3].[CH4:2]
broken Si1–C2, C3–H4; formed C2–H4
activation energy 93.8 ± 0.8 kcal/mol

C(C=[CH2:4])=[CH2:3].C/C=C\[CH:1]=[CH2:2]>>C/C=C\[CH:1]1[CH2:2][CH2:4]C=C[CH2:3]1
formed C1–C3, C2–C4
activation energy 23.9 ± 0.4 kcal/mol

C(C=[CH2:4])=[CH2:3].C=C/[CH:1]=[CH:2]\C>>C=C[C@H:1]1[C@@H:2](C)[CH2:3]C=C[CH2:4]1
formed C1–C4, C2–C3
activation energy 25.9 ± 0.4 kcal/mol

C=C/[CH:1]=C\[CH3:2].C=C[CH:3]=[CH2:4]>>C=C[CH:1](C=[CH2:2])[CH:3](C=C)[CH3:4]
broken C2–H5; formed C1–C3, H5–C4
activation energy 40.6 ± 0.4 kcal/mol

C=C(S)[CH:1]1[NH:2][N:3](C)[C:4]1=O>>C=C(S)[CH:1]=[NH:2].C[N:3]=[C:4]=O
broken C1–C4, N2–N3
activation energy 47.1 ± 0.6 kcal/mol

C=C(S)C1C(=O)[N:2]([CH3:3])[NH:1]1>>C=C(S)C(C(=O)[N:2]=[CH2:3])[NH2:1]
broken N1–N2, C3–H4; formed N1–H4
activation energy 75.8 ± 0.6 kcal/mol

C=C(S)C1N[N:1]([CH3:2])[C:3]1=O>>C=C(S)C(N[N:1]=[CH2:2])[CH:3]=O
broken N1–C3, C2–H4; formed C3–H4
activation energy 77.7 ± 0.6 kcal/mol

C=C(S)[CH:1]1N[N:2](C)[C:3]1=O>>C=C(S)[C:1](N[NH:2]C)=[C:3]=O
broken C1–H4, N2–C3; formed N2–H4
activation energy 81.7 ± 0.6 kcal/mol

C#CC[C:2](C)=[CH2:1].[NH3:3]>>C#CC[C:2](C)([CH3:1])[NH2:3]
broken N3–H4; formed C1–H4, C2–N3
activation energy 54.3 ± 0.5 kcal/mol

C#CC[C:2](C)=[CH2:1].[NH3:3]>>C#CC[CH:2](C)[CH2:1][NH2:3]
broken N3–H4; formed C1–N3, C2–H4
activation energy 57.5 ± 0.5 kcal/mol

C=C(C)C[C:1]#[CH:2].[NH3:3]>>C=C(C)C[C:1](=[CH2:2])[NH2:3]
broken N3–H4; formed C1–N3, C2–H4
activation energy 70.5 ± 0.5 kcal/mol